Easiest reactions found, calculated (gas phase, no zero-point energy; products apart; closed-shell steps only; machine-learned potential)

reaction, barrier, reaction energy (kcal/mol)
FC(F)Cc1ccccc1>>F.F/C=C/c1ccccc1,67.2 ± 0.7,+20.7 ± 0.7
FC(F)Cc1ccccc1>>F.F/C=C\c1ccccc1,68.8 ± 0.7,+19.8 ± 0.7
FC(F)Cc1ccccc1>>F[C@@H]1C=CC=C[C@@]12C[C@H]2F,96.8 ± 0.8,+51.0 ± 0.7
FC(F)Cc1ccccc1>>FC(F)C=C1C=CCC=C1,102.3 ± 0.7,+29.5 ± 0.7
FC(F)Cc1ccccc1>>FC(F)C[C@@]12C=C[C@H]3[C@@H]1[C@H]32,103.2 ± 0.7,+74.0 ± 0.8
COC(OC(C)=O)c1ccccc1>>CO/C=C1\C=CC=CC1OC(C)=O,49.0 ± 0.5,+30.7 ± 0.5
COC(OC(C)=O)c1ccccc1>>CO/C=C1/C=CC=CC1OC(C)=O,50.3 ± 0.5,+31.2 ± 0.5
COC(OC(C)=O)c1ccccc1>>CC=O.COC(=O)c1ccccc1,66.8 ± 0.5,+7.6 ± 0.5
COC(OC(C)=O)c1ccccc1>>C.CC(=O)OC(=O)c1ccccc1,90.3 ± 2.1,-7.4 ± 0.5
COC(OC(C)=O)c1ccccc1>>[CH2-][OH+]C(OC(C)=O)c1ccccc1,91.5 ± 0.5,+84.8 ± 0.5
C=CC1CCCCS1>>C1=C\CSCCCC/1,63.3 ± 2.1,+4.0 ± 0.6
C=CC1CCCCS1>>C=C/C=C/CCCS,65.7 ± 2.1,+16.2 ± 0.6
C=CC1CCCCS1>>C=CCCC(S)C=C,81.4 ± 2.1,+21.4 ± 0.6
C=CC1CCCCS1>>C[C@@H]1[C@H]2CCS[C@@H]1C2,105.2 ± 0.6,+7.2 ± 0.6
C=CC1CCCCS1>>C1C[C@@H]2CC[C@H](C1)S2,110.7 ± 0.7,-16.6 ± 0.6